Calculated reactions, lowest barriers found (gas phase, no zero-point energy; products apart; machine-learned potential)

reactant: CO[C@@]1(C#CS)S[C@H]1C
product: COC(=C=C=S)C(C)S
reaction energy: -52 ± 3 kJ/mol
barrier: 114 ± 3 kJ/mol

reactant: CO[C@@]1(C#CS)S[C@H]1C
product: CO/C(C#CS)=C(\C)S
reaction energy: -5 ± 3 kJ/mol
barrier: 177 ± 3 kJ/mol

reactant: CO[C@@]1(C#CS)S[C@H]1C
product: CO[C@@]1(C=C=S)S[C@H]1C
reaction energy: -60 ± 3 kJ/mol
barrier: 199 ± 3 kJ/mol

reactant: CO[C@@]1(C#CS)S[C@H]1C
product: C=O.CC1SC1=C=CS
reaction energy: 72 ± 3 kJ/mol
barrier: 235 ± 3 kJ/mol

reactant: CO[C@@]1(C#CS)S[C@H]1C
product: C=CC(S)(C#CS)OC
reaction energy: 36 ± 3 kJ/mol
barrier: 252 ± 3 kJ/mol

reactant: CC(=O)C1(N)CO1
product: CC(=O)C(=N)CO
reaction energy: -56 ± 2 kJ/mol
barrier: 147 ± 2 kJ/mol

reactant: CC(=O)C1(N)CO1
product: CC(=O)C(N)C=O
reaction energy: -67 ± 2 kJ/mol
barrier: 149 ± 2 kJ/mol

reactant: CC(=O)C1(N)CO1
product: CC(=O)CC(N)=O
reaction energy: -171 ± 2 kJ/mol
barrier: 254 ± 9 kJ/mol

reactant: CC(=O)C1(N)CO1
product: C=C(O)C1(N)CO1
reaction energy: 35 ± 2 kJ/mol
barrier: 304 ± 2 kJ/mol